Calculated relative energies of isomers, kJ/mol (gas phase, no zero-point energy; best shapes found; from a machine-learned potential)

C=C1C(=O)CCC1=O < C=C=C1CCC(=O)O1 < C=CC(=O)CC=C=O < C=C=C1CC=C(O)O1 < C=C=C(O)CC=C=O < O=C1CCC#CCO1
0, 85 ± 1, 97 ± 1, 184 ± 1, 209 ± 1, 210 ± 1

---

OC(=S)CCC#CF < C=C=C(F)SC(=C)O < C=C1CC(O)=[S+][C-]1F
0, 18 ± 2, 41 ± 9

---

O=C1C=NCC1 < C=C1CN=CO1 < C=C1C=NCO1 < C=NC(=C)C=O < C=NC1CC1=O < C=NC1OC1=C
0, 40 ± 2, 49 ± 2, 98 ± 2, 197 ± 2, 213 ± 2

---

CC1=N[C@@H](C)[C@](C)(CN)C1 < CC1=CC(C)(CN)CCN1 < C=CC(C)(CN)CC(C)=N
0, 18 ± 3, 87 ± 3